Computed reactions, easiest found (gas phase, electronic energies; products apart; closed-shell steps only)

Reactions of C#C/C=C(/CC)OC

| product | barrier (eV) | reaction energy (eV) |
|---|---|---|
| C#CC(C)C(=O)CC | 2.68 ± 0.09 | -0.85 ± 0.01 |
| C=C=C/C(=C\C)OC | 3.36 ± 0.01 | 0.02 ± 0.01 |
| C#C/C=C/CC.C=O | 3.38 ± 0.09 | 0.65 ± 0.01 |
| C=C1C=C(CC)OC1 | 3.46 ± 0.09 | -1.57 ± 0.01 |
| C=C=CC1(OC)CC1 | 3.76 ± 0.01 | 0.53 ± 0.01 |

* * *

Reactions of C[BH2-]/[O+]=C\C

| product | barrier (eV) | reaction energy (eV) |
|---|---|---|
| CBOCC | 0.57 ± 0.02 | -1.91 ± 0.02 |
| C=COBC.[H][H] | 1.01 ± 0.02 | -0.35 ± 0.02 |
| BOC(C)C | 1.10 ± 0.02 | -1.54 ± 0.02 |

* * *

Reactions of CCO/C=C/C=S

| product | barrier (eV) | reaction energy (eV) |
|---|---|---|
| C=C.O=CCC=S | 2.30 ± 0.02 | 0.92 ± 0.02 |
| C=C.O/C=C/C=S | 2.96 ± 0.02 | 0.86 ± 0.02 |

* * *

Reactions of P[C@H]1C[C@H]2C[C@@H]1O2

| product | barrier (eV) | reaction energy (eV) |
|---|---|---|
| C=CC(P)CC=O | 2.23 ± 0.09 | -0.42 ± 0.02 |
| C=CCC(P)C=O | 2.30 ± 0.09 | -0.39 ± 0.02 |
| OC1CC=C(P)C1 | 2.88 ± 0.02 | -0.95 ± 0.02 |
| O[C@H]1CC=C[C@@H]1P | 3.02 ± 0.02 | -0.87 ± 0.02 |